[1,2] shift of a group, calculated (gas phase, electronic energies; closed-shell steps only; from a machine-learned potential)

(reaction energy, barrier; kcal/mol)
- ClC12CN1NS2 → N=S1N2CC21Cl: 6 ± 1, 32 ± 2
- C[C@]12CN1OPC(=N)[C@H]2O → CC12CN1[PH](=O)C(=N)C2O: -60 ± 1, 40 ± 2
- O=[N+]([O-])C(Br)CO → O=NOC(Br)CO: -1 ± 1, 64 ± 1
- CC1(OON=S)CC1 → CC1(O[N+](=O)[S-])CC1: -34 ± 1, 6 ± 1
- CC(C)C(C)(N)SN → CC(C)C(C)(N)[NH2+][S-]: 13 ± 1, 54 ± 2
- C=C(C[SiH2]C)C(C)(C)PCO → C=C(C[SiH2]C)C(C)(C)[PH](=C)O: -1 ± 1, 68 ± 1
- BC(C)N=C → C=[N+]=C[BH2-]C: 14 ± 1, 25 ± 1
- CC(=S)COC1(OS)CSO1 → CC(=S)COC1(OS)CS1=O: 10 ± 1, 33 ± 1
- SC(Br)C1=COC1 → Br[SH+]/C=C1/[CH-]OC1: 21 ± 1, 31 ± 1
- CO[C@H](Cl)[C@](C)(S)Cl → COC(Cl)[C-](C)[SH+]Cl: 30 ± 1, 44 ± 1